Calculated reaction energies (gas phase, electronic energies; products apart; closed-shell steps only; from a machine-learned potential, ±0.5 kcal/mol)

reactant: C/[C:1](=C\[SH:2])CNN
product: C[CH:1](C=[S:2])CNN
bonds: broken S2–H3; formed C1–H3
reaction energy: 1.7 kcal/mol

reactant: C/C(=C\[SH:1])C[NH:2]N
product: C/C(=C\[S-:1])C[NH2+:2]N
bonds: broken S1–H3; formed N2–H3
reaction energy: 31.6 kcal/mol

reactant: C/C(=C\S)[CH2:1][NH:2][NH2:3]
product: C/C(=C\S)[CH:1]=[NH:2].[NH3:3]
bonds: broken C1–H4, N2–N3; formed N3–H4
reaction energy: -17.3 kcal/mol

reactant: C/[C:1](CN[NH2:3])=[CH:2]\S
product: C[C:1]1([CH2:2]S)CN[NH:3]1
bonds: broken N3–H4; formed C1–N3, C2–H4
reaction energy: 6.2 kcal/mol